Computed reactions, easiest found (gas phase, no zero-point energy; reactants and products apart; closed-shell steps only)

Reactant: CC#C/C(C)=N/CC
Product: C=C.CC#CC(C)=N
Barrier: 66.2 ± 0.6 kcal/mol
Reaction energy: 18.7 ± 0.6 kcal/mol

Reactant: CC#C/C(C)=N/CC
Product: C.C=NC(=C)C#CC
Barrier: 79.1 ± 0.6 kcal/mol
Reaction energy: 20.1 ± 0.6 kcal/mol

Reactant: CC(=S)CF.CC(N)C=N
Product: C/C(=C\F)SNCC(C)N
Barrier: 33.8 ± 0.7 kcal/mol
Reaction energy: -8.9 ± 0.7 kcal/mol

Reactant: NCN1CC(O)CC=C1O
Product: NC[NH+]1CC(O)CC=C1[O-]
Barrier: 45.2 ± 0.7 kcal/mol
Reaction energy: 16.9 ± 0.7 kcal/mol

Reactant: NCN1CC(O)CC=C1O
Product: C=N.OC1=NCC(O)CC1
Barrier: 50.8 ± 0.7 kcal/mol
Reaction energy: 11.2 ± 0.7 kcal/mol

Reactant: NCN1CC(O)CC=C1O
Product: C=N.OC1=CCC(O)CN1
Barrier: 64.6 ± 0.8 kcal/mol
Reaction energy: 21.3 ± 0.7 kcal/mol

Reactant: NCN1CC(O)CC=C1O
Product: NC[C@@H]1C[C@@H](O)CN=C1O
Barrier: 68.3 ± 0.7 kcal/mol
Reaction energy: -11.3 ± 0.7 kcal/mol

Reactant: NCN1CC(O)CC=C1O
Product: C=CC(O)N(CN)CC=O
Barrier: 72.4 ± 0.7 kcal/mol
Reaction energy: 25.4 ± 0.7 kcal/mol

Reactant: NCN1CC(O)CC=C1O
Product: NCN1C=CCC=C1O.O
Barrier: 72.9 ± 0.7 kcal/mol
Reaction energy: 10.5 ± 0.7 kcal/mol

Reactant: C=C(OCC)C(C)(C)N
Product: C=C.CC(=O)C(C)(C)N
Barrier: 50.3 ± 0.6 kcal/mol
Reaction energy: 7.5 ± 0.6 kcal/mol

Reactant: C=C(OCC)C(C)(C)N
Product: C=C(C)C(=C)OCC.N
Barrier: 80.7 ± 0.6 kcal/mol
Reaction energy: 14.7 ± 0.6 kcal/mol

Reactant: C=C(OCC)C(C)(C)N
Product: C=CC(C)(C)N.CC=O
Barrier: 81.8 ± 2.1 kcal/mol
Reaction energy: 11.4 ± 0.6 kcal/mol

Reactant: C=C(OCC)C(C)(C)N
Product: C=C(C)N.C=COCC
Barrier: 93.4 ± 0.6 kcal/mol
Reaction energy: 23.1 ± 0.6 kcal/mol

Reactant: C=C(OCC)C(C)(C)N
Product: C=COCC.CC(C)=N
Barrier: 101.9 ± 0.6 kcal/mol
Reaction energy: 19.3 ± 0.6 kcal/mol

Reactant: C/C=C(\Br)C(C)(C)C(C)F
Product: C=CC(C)(C)/C(Br)=C/C.F
Barrier: 60.5 ± 0.7 kcal/mol
Reaction energy: 16.1 ± 0.7 kcal/mol

Reactant: C/C=C(\Br)C(C)(C)C(C)F
Product: C/C(Br)=C/C(C)(C)C(C)F
Barrier: 74.2 ± 0.7 kcal/mol
Reaction energy: 1.2 ± 0.7 kcal/mol

Reactant: C/C=C(\Br)C(C)(C)C(C)F
Product: C/C=C(\Br)C(C)C(C)(C)F
Barrier: 79.5 ± 0.7 kcal/mol
Reaction energy: -3.4 ± 0.7 kcal/mol

Reactant: C/C=C(\Br)C(C)(C)C(C)F
Product: C[C@@H]1C[C@H](F)C(C)(C)[C@H]1Br
Barrier: 111.4 ± 0.7 kcal/mol
Reaction energy: -18.3 ± 0.7 kcal/mol

Reactant: C=CC(=N)C(CC)C(=C)O
Product: CC[C@@H]1C(=N)[C@@H](C)CC1=O
Barrier: 47.8 ± 0.7 kcal/mol
Reaction energy: -25.2 ± 0.7 kcal/mol

Reactant: C=CC(=N)C(CC)C(=C)O
Product: CC[C@@H]1C(=N)[C@H]2C[C@]1(O)C2
Barrier: 55.4 ± 2.1 kcal/mol
Reaction energy: -1.7 ± 0.7 kcal/mol

Reactant: CNCC1(C)CCNC1
Product: CNCC1(C)[CH-]C[NH2+]C1
Barrier: 79.1 ± 0.6 kcal/mol
Reaction energy: 73.8 ± 0.6 kcal/mol

Reactant: CNCC1(C)CCNC1
Product: C=NC.CC1CCNC1
Barrier: 104.1 ± 0.7 kcal/mol
Reaction energy: 20.6 ± 0.6 kcal/mol

Reactant: CNCC1(C)CCNC1
Product: C=NCCC(C)CNC
Barrier: 105.5 ± 0.7 kcal/mol
Reaction energy: 12.8 ± 0.6 kcal/mol

Reactant: CNCC1(C)CCNC1
Product: C=NCC(C)(C)CNC
Barrier: 105.9 ± 0.7 kcal/mol
Reaction energy: 9.9 ± 0.6 kcal/mol

Reactant: C=C(Cl)C#CC(C)(F)CO
Product: C=C(Cl)C=C=C(C)F.C=O
Barrier: 48.1 ± 0.7 kcal/mol
Reaction energy: 20.6 ± 0.7 kcal/mol

Reactant: C=C(Cl)C#CC(C)(F)CO
Product: C=C(Cl)C#CC(=C)CO.F
Barrier: 61.5 ± 0.7 kcal/mol
Reaction energy: 13.3 ± 0.7 kcal/mol

Reactant: C=C(Cl)C#CC(C)(F)CO
Product: C=C(Cl)C#C/C(C)=C/O.F
Barrier: 64.0 ± 0.7 kcal/mol
Reaction energy: 6.9 ± 0.7 kcal/mol

Reactant: C=C(Cl)C#CC(C)(F)CO
Product: CC(Cl)=C=C1[C@@H](O)[C@@]1(C)F
Barrier: 69.9 ± 0.7 kcal/mol
Reaction energy: 19.2 ± 0.7 kcal/mol

Reactant: C=C(Cl)C#CC(C)(F)CO
Product: CC(Cl)=C=C1CC1(F)CO
Barrier: 74.8 ± 0.7 kcal/mol
Reaction energy: 18.7 ± 0.7 kcal/mol

Reactant: C=C(Cl)C#CC(C)(F)CO
Product: C=C(Cl)/C=C1/OCC1(C)F
Barrier: 75.5 ± 0.7 kcal/mol
Reaction energy: -8.9 ± 0.7 kcal/mol

Reactant: C=C(Cl)C#CC(C)(F)CO
Product: C=C(Cl)C1=CC(C)(F)CO1
Barrier: 81.9 ± 0.7 kcal/mol
Reaction energy: -30.4 ± 0.7 kcal/mol